[1,5] hydrogen shift, calculated barrier and reaction energy (gas phase, electronic energies; closed-shell steps only; machine-learned potential)

barrier, reaction energy in kcal/mol
C#CC=C=CCl>>C=C=CC#CCl  67.6 ± 0.5  3.1 ± 0.4
C=C/N=C\O>>C/C=N\C=O  26.4 ± 0.3  -6.0 ± 0.3
CCC#C/C(=C/C=S)N=N>>CCC#C/C(C=C=S)=N/N  25.1 ± 0.7  -4.0 ± 0.7
C[SiH2]/C=N/C=C(/N)S>>C[SiH2]C/N=C/C(N)=S  54.6 ± 0.6  -17.3 ± 0.6
C=C/C(=C\O)C(C)(C)F>>C/C=C(\C=O)C(C)(C)F  25.3 ± 0.6  -9.2 ± 0.6
N=NC1=CNC1Br>>N/N=C1/C=NC1Br  76.0 ± 0.5  -12.0 ± 0.5
CC(/C=C\N)=C/Cl>>C/C(=C/C=N)CCl  32.2 ± 0.5  -0.6 ± 0.5
O=C(O)/C=C1\PC1[SiH3]>>OC(O)=CC1=PC1[SiH3]  32.7 ± 0.6  17.0 ± 0.6
C#CC(/C=C\C)=C\C(C)=O>>C#C/C(=C/C=C)CC(C)=O  36.9 ± 0.4  -2.5 ± 0.4
COC/C(OC(C)=O)=[O+]/C>>CO/C=C(\OC)OC(C)=[OH+]  36.4 ± 0.5  19.9 ± 0.4
NC1=C(Cl)CCC=C1C=S>>NC1=C(C=S)C=CCC1Cl  39.0 ± 0.7  -10.5 ± 0.7
NCC1=C(N=S)OO1>>N/C=C1\OO\C1=N\S  17.8 ± 2.1  -21.7 ± 2.1
C=CC1C=NC(C)=C1O>>C=CC1=CN=C(C)C1O  31.5 ± 0.6  -2.0 ± 0.6
FC1(F)OCC2=C1CC=N2>>FC1(F)OCC2=NCC=C21  27.4 ± 0.7  0.6 ± 0.7
C=C1CCO/C(=C\C)C1=C>>C=CC1=C(C)C(=C)CCO1  68.2 ± 0.5  -7.8 ± 0.4